Loss of formic acid, calculated (gas phase, no zero-point energy; closed-shell steps only; machine-learned potential)

(barrier; kJ/mol)
CC1(OC=O)NC1=O → CC1=NC1=O.O=CO: 104 ± 2
C=NC(C)CC(=O)O → C=NC(=C)C.O=CO: 364 ± 2
CC1(OC=O)NC1=O → C=C1NC1=O.O=CO: 214 ± 2
NOC(O)N(N)/C=C\F → NN(N)/C=C\F.O=CO: 248 ± 9